Calculated reactions, lowest barriers found (gas phase, electronic energies; reactants and products apart)

**CC[C@@](C)(C=S)S[C@@H](C)Br**
* CC(=S)Br.CC/C(C)=C\S, barrier 34.9 ± 0.7 kcal/mol, ΔE = 18.5 ± 0.7 kcal/mol
* C=CBr.CCC(C)(S)C=S, barrier 74.1 ± 2.1 kcal/mol, ΔE = 26.2 ± 0.7 kcal/mol
* CC(S)Br.CCC(C)=C=S, barrier 75.4 ± 2.1 kcal/mol, ΔE = 24.3 ± 0.7 kcal/mol
**C=C=C(F)CO.C=N/C=N\CN**
* C=C[C@@](F)(CO)[C@@H](N=C)/N=C/N, barrier 28.2 ± 0.8 kcal/mol, ΔE = -53.6 ± 0.8 kcal/mol
* C=C(/C(F)=C/O)N(C)/C=N\CN, barrier 35.5 ± 0.9 kcal/mol, ΔE = -40.6 ± 0.8 kcal/mol
**C[SiH2]CC1CNCS1**
* C=NCC(S)C[SiH2]C, barrier 48.8 ± 0.6 kcal/mol, ΔE = 14.8 ± 0.6 kcal/mol
* C[SiH2]/C=C/CNCS, barrier 67.7 ± 0.6 kcal/mol, ΔE = 18.0 ± 0.6 kcal/mol
* C[SiH2]C/C=C/NCS, barrier 72.6 ± 0.6 kcal/mol, ΔE = 13.8 ± 0.6 kcal/mol
* C[SiH2]/C=C\CNCS, barrier 73.6 ± 0.6 kcal/mol, ΔE = 20.6 ± 0.6 kcal/mol
* C[SiH2]C[C-]1C[NH2+]CS1, barrier 77.8 ± 0.6 kcal/mol, ΔE = 68.0 ± 0.6 kcal/mol
* C[SiH2]C1CNCSC1, barrier 85.8 ± 0.6 kcal/mol, ΔE = 0.1 ± 0.6 kcal/mol
* C=NCSCC[SiH2]C, barrier 96.6 ± 0.6 kcal/mol, ΔE = 17.3 ± 0.6 kcal/mol